Easiest reactions found, calculated (gas phase, no zero-point energy; products apart; from a machine-learned potential)

product, barrier, reaction energy (kcal/mol)

Start: C=CN(C)/C(CCl)=C(/C)[SiH2]S
CC1=C(CCl)N(C)CC[SiH]1S	39.0 ± 0.8	-24.9 ± 0.8
CC1=C(CCl)N(C)[C@H](C)[Si@H]1S	51.1 ± 0.8	-24.3 ± 0.8
CC1=C(CCl)N(C)CCS[SiH2]1	60.8 ± 0.8	-12.4 ± 0.8

* * *

Start: C#CC(C)C(=O)N=O
CC=C=CON=C=O	33.9 ± 2.1	-7.0 ± 2.1  ([3,3] sigmatropic shift)
C#CC(C)[N+]([O-])=C=O	42.8 ± 2.1	18.3 ± 2.1  ([1,2] shift of a group)
C#C/C(C)=C(\[O-])[NH+]=O	44.1 ± 2.1	11.4 ± 2.1  ([1,3] hydrogen shift)
CC=C=CC(=O)N=O	58.0 ± 2.1	-5.7 ± 2.1  ([1,3] shift of a group)

* * *

Start: NC1NOC(F)=C1F
N[C@H]1N[C@@]1(F)C(=O)F	25.8 ± 2.1	-48.4 ± 0.6  ([1,3] shift of a group)
N=C/C(F)=C(/F)ON	40.6 ± 0.6	3.9 ± 0.6
Fc1cnoc1F.N	46.6 ± 0.6	-11.8 ± 0.6  (loss of ammonia)
N/C=N/O/C(F)=C/F	68.1 ± 0.6	-2.8 ± 0.6

* * *

Start: CN1C(=S)CC=C1N
CN1C(=[NH2+])C=CC1[S-]	39.6 ± 0.6	19.6 ± 0.6  ([1,2] hydrogen shift)
CN1C(=[NH2+])CC=C1[S-]	46.2 ± 0.6	14.8 ± 0.6  ([1,2] hydrogen shift)
CN1C(=N)[C@H]2C[C@]21S	81.2 ± 0.6	43.2 ± 0.6